Loss of ammonia, calculated barrier (gas phase, no zero-point energy; closed-shell steps only; machine-learned potential, ±3 kJ/mol)

(barrier; kJ/mol)
CC1=C([SiH3])[C@]1(C)[C@@H](N)O>>CC1=C([SiH3])C1(C)C=O.N  181
C/N=C/[C@H](N)[C@H](N)NC>>C/N=C/C(N)/C=N/C.N  236
C=CCC(N)N(C)N>>C=CCC(N)N=C.N  290
CCNOC(C)(N)O>>CCNOC(C)=O.N  179
CC#CCC(N)CC>>CC#CC/C=C\C.N  320
NC(N)CC1CC1>>N.N=CCC1CC1  239
C/C=C/C/C([SiH3])=C(\N)NO>>C/C=C/CC([SiH3])=C=NO.N  274
NC(N)C[C@H]1CO[C@@H](CF)C1>>N.N=CC[C@H]1CO[C@@H](CF)C1  243
CCC(COC)PN>>CCC(=P)COC.N  258
CCC(N)(CBr)NCO>>CC/C(CBr)=N\CO.N  230
CC1=C(F)N(C(C)N)C1>>C=CN1CC(C)=C1F.N  317
C/C=C/NN(N)C(C)=S>>C/C=C/N=N/C(C)=S.N  216